Isomers, calculated energies in kcal/mol (electronic energies, gas phase; best shapes found; from a machine-learned potential, ±0.5 kcal/mol)

isomer,energy
CCSCC(C)=S,0.0
CCSC1(C)CS1,2.2
CCS/C(C)=C\S,2.8
C=C(CS)SCC,6.0